Isomers by computed energy, kcal/mol (electronic energies, gas phase; best shapes found; machine-learned potential, ±0.6 kcal/mol)

C=C=CC(=O)CN=C < C=NCC(=O)C#CC < C=C=C1C(=O)CN1C < CN1CC2=C1C=CO2 < C=C=C=C(O)CN=C < C#CC1=C(O)CN1C < C=C=C1C(O)=CN1C
0.0, 1.4, 8.8, 16.2, 17.6, 24.6, 30.1